Easiest reactions found, calculated (gas phase, electronic energies; reactants and products apart; closed-shell steps only)

C/C=C/[C@@H](O)[C@@](C)(O)OF
- C/C=C/[C@@H](O)O[C@@](C)(O)F: barrier 23.3 ± 0.7 kcal/mol   reaction energy -82.9 ± 0.7 kcal/mol
- C/C=C/C(O)C(=O)OC.F: barrier 40.5 ± 0.8 kcal/mol   reaction energy -75.7 ± 0.7 kcal/mol
- C/C=C/C(O)C(C)=O.OF: barrier 46.7 ± 0.7 kcal/mol   reaction energy 14.2 ± 0.7 kcal/mol

---

CC1(F)C=C1N.Cl/C=C1\CN1
- C[C@@]1(F)C[C@]1(N)[C@H](Cl)C1=NC1: barrier 17.0 ± 0.8 kcal/mol   reaction energy -44.1 ± 0.8 kcal/mol

---

NC1=NC2=CC(=O)C1(C=O)C2
- NC1=C(C=O)CC(C=C=O)=N1: barrier 10.8 ± 0.8 kcal/mol   reaction energy -65.5 ± 0.8 kcal/mol
- N=C=NC1=CC(=O)/C(=C/O)C1: barrier 30.1 ± 0.8 kcal/mol   reaction energy -55.7 ± 0.8 kcal/mol

---

CN(N)C1=C(C(F)Cl)OCO1
- C/[N+]([NH-])=C1\OCO[C@@H]1[C@@H](F)Cl: barrier 40.6 ± 0.8 kcal/mol   reaction energy 10.5 ± 0.8 kcal/mol
- [CH]O[C@@H](C(=O)N(C)N)[C@H](F)Cl: barrier 64.6 ± 0.8 kcal/mol   reaction energy 36.5 ± 0.8 kcal/mol

---

BC1CC1(C)C.BCCF
- BC(BCCF)C(C)(C)C: barrier 30.8 ± 0.7 kcal/mol   reaction energy -37.6 ± 0.7 kcal/mol

---

CC(=S)[C@@H](C)[C@](C)(N)CN
- C=C(S)[C@@H](C)[C@](C)(N)CN: barrier 58.1 ± 0.7 kcal/mol   reaction energy 2.7 ± 0.7 kcal/mol
- C.CC(=S)C(C)C(=N)CN: barrier 77.7 ± 2.1 kcal/mol   reaction energy 11.8 ± 0.7 kcal/mol
- C=N.CC(=S)[C@@H](C)[C@H](C)N: barrier 96.2 ± 0.7 kcal/mol   reaction energy 20.2 ± 0.7 kcal/mol

---

N#C/C=C/CN.OC1OC=C1Br
- N#C[C@@H](CCN)O[C@H]1OC=C1Br: barrier 59.6 ± 0.9 kcal/mol   reaction energy -9.3 ± 0.8 kcal/mol

---

C=C(O)O/C(=N/C)C(C)N
- C=C=O.CNC(=O)C(C)N: barrier 7.6 ± 0.7 kcal/mol   reaction energy -7.0 ± 0.7 kcal/mol
- C/N=C(/OC(C)=O)C(C)N: barrier 55.6 ± 0.7 kcal/mol   reaction energy -18.7 ± 0.7 kcal/mol
- C/N=C(/O)C(C)N.C=C=O: barrier 56.3 ± 0.7 kcal/mol   reaction energy 10.1 ± 0.7 kcal/mol
- C/N=C1/O[C@@](C)(O)N[C@@H]1C: barrier 59.3 ± 0.7 kcal/mol   reaction energy -19.1 ± 0.7 kcal/mol

---

SNC1=CCN1
- [S-]NC1=[NH+]CC1: barrier 23.3 ± 0.4 kcal/mol   reaction energy -14.9 ± 0.4 kcal/mol
- C=CC(=N)NS: barrier 27.7 ± 0.4 kcal/mol   reaction energy -25.0 ± 0.4 kcal/mol
- S[N-]C1=CC[NH2+]1: barrier 60.0 ± 0.4 kcal/mol   reaction energy 24.9 ± 0.4 kcal/mol
- S/N=C1/CCN1: barrier 66.2 ± 0.4 kcal/mol   reaction energy -19.2 ± 0.4 kcal/mol
- SNC1=NCC1: barrier 74.8 ± 0.4 kcal/mol   reaction energy -14.1 ± 0.4 kcal/mol

---

C/C=C/C(=S)/C=C(/C)O
- C/C=C/C(S)=C/C(C)=O: barrier 5.5 ± 0.6 kcal/mol   reaction energy 2.9 ± 0.6 kcal/mol
- C/C=C/C(S)=C\C(C)=O: barrier 58.8 ± 0.6 kcal/mol   reaction energy 6.5 ± 0.6 kcal/mol

---

C=C(OC)SC.C=C([SiH3])C=N
- CO/C(CC/C([SiH3])=C\[NH-])=[S+]\C: barrier 29.5 ± 2.1 kcal/mol   reaction energy 26.7 ± 2.2 kcal/mol
- COC1(SC)CNC=C([SiH3])C1: barrier 29.6 ± 0.8 kcal/mol   reaction energy -37.3 ± 0.8 kcal/mol
- C=C(OC)SCC/C([SiH3])=C\N: barrier 46.9 ± 0.8 kcal/mol   reaction energy -23.4 ± 0.8 kcal/mol
- C.C=C(C=N)[SiH2]OC(=C)SC: barrier 74.6 ± 0.8 kcal/mol   reaction energy -42.3 ± 0.8 kcal/mol

---

CCC1(C)C/C1=C\ON
- CCC(C)CC#CON: barrier 83.0 ± 2.1 kcal/mol   reaction energy 8.0 ± 0.6 kcal/mol